Loss of propene: 12 computed examples (gas phase, no zero-point energy; products apart; closed-shell steps only; machine-learned potential)

(reaction energy; kJ/mol)
COC(=S)OC(C)C | C=CC.COC(O)=S | +78 ± 2
C/C=C(\F)C(C)C | C/C=C\F.C=CC | +121 ± 2
C/C=C/C(O)(CCC)NO | C=CC.CCCC(=O)NO | +11 ± 3
CC(C)O/C(CS)=N/N | C=CC.NNC(=O)CS | +31 ± 3
COC(=S)OC(C)C | C=CC.COC(=O)S | +56 ± 2
CC(=O)OCC(C)P | C=CC.CC(=O)OP | +59 ± 2
CCC[Se](C)=O | C=CC.C[Se]O | +9 ± 2
C/C(C=O)=N/SC(C)C | C/C(C=O)=N/S.C=CC | +120 ± 3
C/C=C(/CN)CC(C)C | C=C(CC)CN.C=CC | +106 ± 3
C/N=C/COC(C)C | C/N=C/CO.C=CC | +64 ± 2
C/C(C=O)=N/SC(C)C | C=CC.CC(C=O)N=S | +200 ± 9
CC(C)CC#CO | C=C=CO.C=CC | +82 ± 1